Addition, calculated (gas phase, electronic energies; relative to separate molecules; closed-shell steps only)

barrier, reaction energy in kcal/mol
N#CCCC(N)=O.[CH2-][S+](C)C | C[S+](C)CC(N)([O-])CCC#N | 7 ± 1 | -4 ± 1
CNC.[N-]=[N+]=NC(=O)CC=O | C[NH+](C)/N=N\N=C(/[O-])CC=O | 17 ± 1 | +16 ± 1
C=[O+][O-].CC(=O)N=[N+]=[N-] | CC(=O)N=[N+]=NCO[O-] | 22 ± 2 | +18 ± 2
C=CC(C)SN.OCC1C=C1S | C/C(=C\C[C@H]1[C@H](S)[C@@H]1CO)SN | 23 ± 1 | -49 ± 1
CC(=O)N=[N+]=[N-].F | CC(O)(F)N=[N+]=[N-] | 33 ± 1 | 0 ± 1
N=C(F)N=C=S.O=C=C/C=N/S | O=C(C/C=N/S)/N=C(/F)N=C=S | 39 ± 1 | -24 ± 1
O[C@H]1C=N[C@H]1Cl.[SiH3][C@@H]1C[C@H]1S | O[C@H]1CN([SiH2][C@@H]2C[C@H]2S)[C@H]1Cl | 40 ± 1 | -48 ± 1
C#N.CC(=O)N=[N+]=[N-] | C=C(N=[N+]=[N-])OC=N | 44 ± 1 | +15 ± 1
CC(=S)C(N)=S.O=CSC1=NC1 | CC(=S)[C@](N)(S)[C@@]1(SC=O)C=N1 | 45 ± 1 | -5 ± 1
NC1CNPC1.O/C=C\Cl | N[C@H]1CPN([C@@H](O)CCl)C1 | 47 ± 1 | -19 ± 1
CC(=S)C(C)=S.NC12CC1=N2 | CC(=S)[C@H](C)SN[C@@]12CC1=N2 | 49 ± 1 | -7 ± 1
N#CCC(=O)N=[N+]=[N-].S | [N-]=[N+]=NC(=O)CC(=N)S | 50 ± 1 | -9 ± 1
C=COC.[N-]=[N+]=NC(=O)CC(F)F | C=COC[N+](=N)/N=C(\[O-])CC(F)F | 63 ± 1 | +5 ± 1
C=C1NSC1=O.CCN1N=C1C | CC1=NN1CCCC1=C(O)SN1 | 74 ± 1 | -3 ± 1
C=C([SiH3])C#N.CNOC(O)O | C=C([SiH3])C(=N)C(O)(O)ONC | 81 ± 2 | -11 ± 1